Lowest calculated barriers found (gas phase, no zero-point energy; relative to the pair in contact; products in contact; machine-learned potential)

reaction, reaction energy, barrier (kcal/mol)
C=[NH2+].CS(=O)CO >> C[S+](O)COCN  -13.6 ± 0.5  1.2 ± 0.5
C=[NH2+].CS(=O)CO >> C=N.C=[S+]CO.O  +4.4 ± 0.5  42.8 ± 0.5
C=[NH2+].CS(=O)CO >> C/[S+]=C/O.C=N.O  -8.5 ± 0.5  46.4 ± 0.5
O=P([O-])(O)O.OCCl >> C=O.O=P(O)(O)O.[Cl-]  -6.1 ± 0.6  2.9 ± 0.6
O=P([O-])(O)O.OCCl >> O=P(O)(O)OCO.[Cl-]  -9.7 ± 0.6  22.4 ± 0.6
C=[O+]C.OCC(F)(F)F >> C[OH+]COCC(F)(F)F  -6.2 ± 0.6  23.1 ± 0.6
C=[O+]C.OCC(F)(F)F >> C[O+](CF)C(F)(F)CO  +11.9 ± 0.6  35.7 ± 0.6
C=[O+]C.OCC(F)(F)F >> C=O.C[OH+]CC(F)(F)F  -3.5 ± 0.6  51.2 ± 0.7
C=[O+]C.OCC(F)(F)F >> C=[OH+].COCC(F)(F)F  +13.9 ± 0.6  75.2 ± 0.6
C=[O+]C.OCC(F)(F)F >> C=[O+]CC(F)(F)CO.F  +11.4 ± 0.6  101.3 ± 0.8
O=[N+]=O.OCCCO >> O=[NH+][O-].OCCC=[OH+]  -29.5 ± 0.6  22.8 ± 0.6
O=[N+]=O.OCCCO >> O=[N+](O)OCCCO  +5.6 ± 0.6  54.5 ± 0.6
CO.O=[N+]=O >> C=[OH+].O=[NH+][O-]  -0.1 ± 0.4  22.6 ± 0.4
CO.O=[N+]=O >> CO[N+](=O)O  +3.3 ± 0.3  50.9 ± 0.4
CS(=O)(=O)CO.[CH2-]C#N >> CC#N.CS(=O)([O-])=CO  +3.1 ± 0.6  12.4 ± 0.6
CS(=O)(=O)CO.[CH2-]C#N >> CCC#N.O=S([O-])CO  -36.4 ± 0.6  51.7 ± 0.8
O=[N+]=O.OCCCl >> O=[N+](O)OCCCl  +5.6 ± 0.5  28.9 ± 0.5
O=[N+]=O.OCCCl >> CC=[OH+].O=[N+]([O-])Cl  -4.7 ± 0.5  29.8 ± 0.5
O=[N+]=O.OCCCl >> C[CH+]Cl.O=[N+]([O-])O  +13.5 ± 0.5  37.6 ± 0.5
CC(=O)[O-].OCS >> CC(=O)O.OC[S-]  +5.3 ± 0.5  9.5 ± 0.5
CC(=O)[O-].OCS >> C=O.CC(=O)O.[SH-]  +12.2 ± 0.5  19.3 ± 0.5
CC(=O)[O-].OCS >> C.O=C([O-])SCO  -2.2 ± 0.5  52.3 ± 0.5
OCC(F)F.[Br-] >> OCC(F)Br.[F-]  +20.6 ± 0.6  34.8 ± 0.5
OCC(F)F.[Br-] >> FC(F)CBr.[OH-]  +52.9 ± 0.5  83.4 ± 0.4
OCc1ccc(F)cc1.[CH2-]C#N >> CC#N.[O-]Cc1ccc(F)cc1  +1.5 ± 0.8  3.3 ± 0.8
OCc1ccc(F)cc1.[CH2-]C#N >> CC#N.OCc1[c-]cc(F)cc1  +17.6 ± 0.8  26.5 ± 0.8
OCc1ccc(F)cc1.[CH2-]C#N >> C=C1[N-][C@]2(F)C=C[C@@]1(CO)C=C2  +32.9 ± 0.9  50.6 ± 0.9
OCc1ccc(F)cc1.[CH2-]C#N >> Cc1ccc(F)cc1.N#CC[O-]  -1.3 ± 0.8  61.7 ± 0.8
O=P([O-])(O)O.OCS >> O=P(O)(O)O.OC[S-]  -3.9 ± 0.6  5.3 ± 0.6
O=P([O-])(O)O.OCS >> O=P(O)(O)OCO.[SH-]  +14.4 ± 0.6  61.8 ± 0.6
OCCF.[O-]O >> OCCOO.[F-]  -28.0 ± 0.5  7.8 ± 0.4
OCCF.[O-]O >> OOCCF.[OH-]  +2.8 ± 0.4  31.8 ± 0.4